Computed reactant, transition state and product (gas phase, no zero-point energy; ±0.6 kcal/mol)

CNBC(=C=C=CO)[SiH2]N → CNBC(=C=CC=O)[SiH2]N ([1,3] hydrogen shift)

21
reactant, positions in Å
C 0.04 1.16 2.42
N 1.34 1.01 1.80
B 1.65 0.42 0.58
C 0.59 -0.15 -0.41
C -0.60 0.41 -0.60
C -1.73 0.95 -0.81
C -2.91 1.51 -1.02
O -3.83 1.07 -1.92
Si 1.00 -1.60 -1.50
N 1.48 -2.93 -0.53
H -0.67 0.47 1.97
H 0.10 0.94 3.49
H -0.36 2.17 2.30
H 2.10 1.38 2.35
H 2.81 0.36 0.29
H -3.25 2.38 -0.49
H -3.47 0.30 -2.37
H 2.16 -1.31 -2.37
H -0.19 -1.84 -2.35
H 2.14 -3.60 -0.88
H 0.86 -3.34 0.15

21
transition state, 43.1 kcal/mol above the reactant
C -0.40 1.02 2.50
N 0.97 0.87 2.06
B 1.44 0.36 0.86
C 0.54 -0.15 -0.31
C -0.70 0.19 -0.55
C -1.97 0.42 -0.79
C -2.54 1.43 -1.58
O -3.81 1.26 -1.60
Si 1.28 -1.29 -1.58
N 1.71 -2.77 -0.84
H -1.06 0.40 1.91
H -0.50 0.73 3.55
H -0.75 2.06 2.41
H 1.65 1.19 2.72
H 2.63 0.31 0.72
H -2.10 2.25 -2.13
H -3.48 0.30 -0.87
H 2.54 -0.73 -2.11
H 0.30 -1.41 -2.68
H 2.50 -3.30 -1.17
H 1.02 -3.37 -0.42

21
product, -19.3 kcal/mol relative to the reactant
C -0.51 0.59 2.58
N 0.82 0.78 2.03
B 1.29 0.49 0.76
C 0.38 -0.12 -0.37
C -0.85 0.25 -0.58
C -2.07 0.66 -0.84
C -2.28 1.80 -1.74
O -3.37 2.26 -2.01
Si 1.11 -1.34 -1.59
N 1.73 -2.70 -0.77
H -1.04 -0.16 2.00
H -0.45 0.24 3.61
H -1.10 1.51 2.56
H 1.47 1.20 2.68
H 2.43 0.72 0.53
H -1.35 2.24 -2.16
H -2.95 0.18 -0.42
H 2.26 -0.72 -2.27
H 0.03 -1.63 -2.56
H 2.60 -3.11 -1.05
H 1.13 -3.37 -0.31

Bond lengths, start to saddle to product (Å; atoms in order): O8–H17 0.96, 1.25, 2.65; C6–H17 2.42, 1.51, 1.08


CCC([SiH3])CON → C=C([SiH3])CC.NO

20
reactant, positions in Å
C -1.68 0.30 1.41
C -0.90 1.12 0.39
C -0.16 0.30 -0.67
Si 0.58 1.45 -1.97
C 0.93 -0.60 -0.11
O 0.32 -1.75 0.45
N 1.36 -2.59 0.98
H -1.02 -0.32 2.01
H -2.24 0.96 2.08
H -2.40 -0.35 0.91
H -1.59 1.81 -0.11
H -0.18 1.76 0.91
H -0.88 -0.34 -1.20
H -0.45 2.37 -2.47
H 1.68 2.24 -1.37
H 1.13 0.66 -3.10
H 1.50 -0.07 0.66
H 1.63 -0.92 -0.89
H 1.23 -3.47 0.51
H 1.08 -2.74 1.94

20
transition state, 64.1 kcal/mol above the reactant
C -0.90 0.58 1.98
C -0.45 1.35 0.74
C 0.38 0.53 -0.25
Si 0.69 1.31 -1.92
C 1.36 -0.36 0.24
O -0.06 -1.78 -0.26
N -0.45 -3.12 -0.34
H -0.06 0.28 2.59
H -1.55 1.20 2.59
H -1.45 -0.32 1.70
H -1.34 1.72 0.21
H 0.11 2.23 1.04
H -0.34 -0.52 -0.59
H -0.57 1.38 -2.69
H 1.19 2.69 -1.76
H 1.68 0.51 -2.66
H 1.47 -0.56 1.29
H 2.13 -0.76 -0.41
H -0.58 -3.35 -1.32
H -1.33 -3.22 0.15

20
product, 12.7 kcal/mol relative to the reactant
C -0.27 0.36 2.28
C -0.39 0.95 0.89
C 0.67 0.53 -0.10
Si 0.61 1.28 -1.81
C 1.66 -0.32 0.20
O -0.99 -2.35 0.01
N -1.71 -1.98 -1.17
H 0.68 0.64 2.75
H -1.07 0.73 2.92
H -0.34 -0.72 2.26
H -1.37 0.69 0.47
H -0.39 2.04 0.94
H -0.15 -1.87 -0.02
H -0.71 1.01 -2.44
H 0.77 2.74 -1.73
H 1.68 0.70 -2.64
H 1.76 -0.76 1.19
H 2.41 -0.60 -0.53
H -1.15 -2.27 -1.96
H -1.74 -0.97 -1.19

Changing bonds at start, saddle and product (Å; atoms numbered as listed): C3–H13 1.10, 1.31, 2.54; C5–O6 1.42, 2.07, 3.34; O6–H13 2.48, 1.34, 0.97